Calculated reactions, lowest barriers found (electronic energies, gas phase; relative to separate molecules; machine-learned potential)

O=C=NCBr.O=[O+][O-]
→ C=NC(=O)OOOBr: activation energy 32.8 ± 0.6 kcal/mol, ΔE = -7.7 ± 0.6 kcal/mol

* * *

CN=C=O.O=[O+][O-]
→ O=C=NCOOO: activation energy 23.4 ± 2.1 kcal/mol, ΔE = -46.6 ± 0.5 kcal/mol  (addition)

* * *

O=C=NCC(F)(F)F.O=[O+][O-]
→ O=C=NC(OOO)C(F)(F)F: activation energy 25.8 ± 2.9 kcal/mol, ΔE = -42.8 ± 2.3 kcal/mol  (addition)

* * *

COC(=O)CN=C=O.Oc1ccccc1
→ COC(=O)CNC(=O)Oc1ccccc1: activation energy 35.4 ± 1.1 kcal/mol, ΔE = -20.3 ± 1.1 kcal/mol  (addition)
→ COC(=O)C/N=C(/O)Oc1ccccc1: activation energy 44.8 ± 1.1 kcal/mol, ΔE = 2.7 ± 1.1 kcal/mol  (addition)
→ COC(=O)/C=N\C(=O)[C@H]1C=CC=C[C@@H]1O: activation energy 58.2 ± 1.1 kcal/mol, ΔE = 27.5 ± 1.1 kcal/mol  (addition)

* * *

O=C=NCCF.Oc1ccccc1
→ O=C1C=CC=CC1/C(O)=N\CCF: activation energy 36.4 ± 0.9 kcal/mol, ΔE = 15.7 ± 0.9 kcal/mol  (addition)
→ O=C(/N=C/CF)C1C=CC(O)=CC1: activation energy 57.3 ± 0.9 kcal/mol, ΔE = 24.2 ± 0.9 kcal/mol  (addition)
→ O=C(/N=C/CF)[C@H]1C=CC=C[C@@H]1O: activation energy 59.0 ± 0.9 kcal/mol, ΔE = 25.8 ± 0.9 kcal/mol  (addition)
→ O=C=N[C@H](CF)[C@H]1C=CCC=C1O: activation energy 72.0 ± 0.9 kcal/mol, ΔE = 10.9 ± 0.9 kcal/mol  (addition)

* * *

O=C=NCC1CC1.Oc1ccccc1
→ O=C(NCC1CC1)Oc1ccccc1: activation energy 34.3 ± 1.0 kcal/mol, ΔE = -19.3 ± 1.0 kcal/mol  (addition)
→ O=C1N(CC2CC2)[C@@H]2C=C[C@@]1(O)C=C2: activation energy 49.7 ± 1.0 kcal/mol, ΔE = 15.4 ± 1.0 kcal/mol  ([4+2] cycloaddition)

* * *

O=C=NCC1CCC1.Oc1ccccc1
→ O/C(=N/CC1CCC1)Oc1ccccc1: activation energy 41.8 ± 1.1 kcal/mol, ΔE = 1.9 ± 1.1 kcal/mol  (addition)

* * *

CN(C)CN=C=O.Oc1ccccc1
→ CN(C)C/N=C(/O)Oc1ccccc1: activation energy 48.1 ± 1.0 kcal/mol, ΔE = 3.1 ± 1.0 kcal/mol  (addition)

* * *

C=P.O=C=NCOc1ccccc1
→ O=C=NCOC1=C[C@H]2C=C[C@@H]1CP2: activation energy 19.6 ± 0.9 kcal/mol, ΔE = -7.6 ± 0.9 kcal/mol  ([4+2] cycloaddition)
→ O=C(CP)/N=C\Oc1ccccc1: activation energy 25.4 ± 0.9 kcal/mol, ΔE = -21.1 ± 0.9 kcal/mol  (addition)
→ C=PO/C=N\COc1ccccc1: activation energy 52.3 ± 0.9 kcal/mol, ΔE = -11.5 ± 0.9 kcal/mol  (addition)

* * *

C=P.O=C=NCCC(=O)O
→ CPOC(=O)CCN=C=O: activation energy 14.3 ± 0.7 kcal/mol, ΔE = -32.2 ± 0.7 kcal/mol  (addition)
→ O=C(O)C/C=N/C(=O)CP: activation energy 27.9 ± 0.7 kcal/mol, ΔE = -14.8 ± 0.7 kcal/mol  (addition)
→ CPO/C(O)=C\CN=C=O: activation energy 29.6 ± 0.7 kcal/mol, ΔE = -7.5 ± 0.7 kcal/mol  (addition)
→ C=PN(C=O)CCC(=O)O: activation energy 38.9 ± 0.7 kcal/mol, ΔE = -22.3 ± 0.7 kcal/mol  (addition)
→ C=PC(=O)NCCC(=O)O: activation energy 51.1 ± 0.8 kcal/mol, ΔE = -21.7 ± 0.7 kcal/mol  (addition)

* * *

C=P.N#CCCN=C=O
→ CPN=C=CCN=C=O: activation energy 26.8 ± 0.6 kcal/mol, ΔE = -8.5 ± 0.6 kcal/mol  (addition)
→ C=P/N=C/CCN=C=O: activation energy 50.6 ± 0.6 kcal/mol, ΔE = -16.0 ± 0.6 kcal/mol  (addition)
→ C1CC2=NC(=N1)OCP2: activation energy 75.6 ± 0.7 kcal/mol, ΔE = 46.5 ± 0.7 kcal/mol

* * *

C=P.CP(C)CN=C=O
→ C[P+]1(C)CN=C([O-])CP1: activation energy 14.4 ± 0.6 kcal/mol, ΔE = -10.6 ± 0.6 kcal/mol  ([4+2] cycloaddition)
→ CP(C)/C=N\C(=O)CP: activation energy 25.5 ± 0.6 kcal/mol, ΔE = -14.9 ± 0.6 kcal/mol  (addition)
→ C=PO/C=N/CP(C)C: activation energy 47.0 ± 0.7 kcal/mol, ΔE = -13.3 ± 0.6 kcal/mol  (addition)
→ C=PC(=O)NCP(C)C: activation energy 53.4 ± 0.7 kcal/mol, ΔE = -20.6 ± 0.7 kcal/mol  (addition)